Computed reactions and barriers (gas phase, no zero-point energy; products apart; ±0.5 kcal/mol)

C[C:1]1(C)[N:2]([OH:3])[SiH:4]1N → C[C:1](C)=[N:2][SiH:4](N)[OH:3] (rearrangement): broken C1-Si4, N2-O3; formed O3-Si4; barrier 31.9 kcal/mol, ΔE = -101.6 kcal/mol

C[C:1]1(C)[N:2]([OH:3])[SiH:4]1N → C[C:1](C)=[N:2][Si-:4]=[NH2+].[OH2:3] (loss of water): broken C1-Si4, N2-O3, Si4-H5; formed O3-H5; barrier 56.6 kcal/mol, ΔE = -44.2 kcal/mol